Computed reactant, transition state and product (gas phase, electronic energies; ±3 kJ/mol)

CCC/C(C)=C(/Br)CCl → C=C(Br)/C(C)=C/CC.Cl (loss of hydrogen chloride)

Reactant (Å):
C 0.81 -1.52 1.22
C 0.37 -0.19 1.79
C 0.34 0.93 0.74
C -0.64 0.64 -0.36
C -2.07 0.51 0.08
C -0.26 0.45 -1.63
Br -1.53 -0.07 -2.95
C 1.11 0.58 -2.19
Cl 1.90 -1.02 -2.41
H 0.84 -2.29 1.99
H 1.81 -1.45 0.78
H 0.14 -1.86 0.43
H 1.04 0.12 2.59
H -0.62 -0.29 2.24
H 1.35 1.06 0.36
H 0.05 1.87 1.22
H -2.33 -0.53 0.26
H -2.23 1.06 1.01
H -2.76 0.89 -0.67
H 1.76 1.15 -1.53
H 1.09 1.04 -3.17

Transition state (Å), 191 kJ/mol above it:
C 0.49 -1.38 1.92
C 0.35 0.14 1.81
C 0.44 0.64 0.38
C -0.65 0.50 -0.53
C -1.87 -0.27 -0.17
C -0.43 0.89 -1.87
Br -1.69 0.38 -3.20
C 0.76 1.40 -2.30
Cl 2.48 -0.50 -1.48
H 0.47 -1.70 2.96
H 1.43 -1.70 1.48
H -0.31 -1.90 1.39
H 1.16 0.61 2.37
H -0.58 0.47 2.28
H 1.27 -0.00 -0.26
H 0.96 1.59 0.28
H -1.82 -1.27 -0.61
H -1.99 -0.36 0.90
H -2.75 0.21 -0.60
H 1.45 1.86 -1.62
H 0.98 1.48 -3.35

Product (Å), at 55 kJ/mol:
C 1.04 -1.39 2.01
C 0.39 -0.02 1.84
C 0.40 0.42 0.41
C -0.65 0.54 -0.42
C -2.08 0.23 -0.07
C -0.40 1.02 -1.79
Br -1.15 -0.04 -3.19
C 0.30 2.11 -2.12
Cl 2.11 -2.04 -1.76
H 1.08 -1.68 3.06
H 2.06 -1.39 1.61
H 0.48 -2.16 1.47
H 0.94 0.71 2.43
H -0.63 -0.04 2.23
H 1.06 -1.39 -1.43
H 1.38 0.64 -0.00
H -2.44 -0.61 -0.66
H -2.19 -0.02 0.98
H -2.71 1.08 -0.30
H 0.70 2.74 -1.34
H 0.46 2.39 -3.15

Changing bonds at start, saddle and product (Å; atoms numbered as listed): C3–H15 1.09, 1.23, 2.66; C8–Cl9 1.80, 2.70, 4.54; Cl9–H15 3.51, 1.79, 1.28